Calculated reaction energies (gas phase, electronic energies; relative to separate molecules; products apart, ions in contact; closed-shell steps only)

CC(=O)CN1NS1.C[C@@]1(S)O[C@@H]1Cl

| product | reaction energy (kJ/mol) |
|---|---|
| C[C@](O)(CN1NS1)S[C@]1(C)O[C@@H]1Cl | -49 ± 4 |

---

NC[C@@H]1C=C([SiH3])[C@@H](F)[C@H]1S

| product | reaction energy (kJ/mol) |
|---|---|
| F.NCC1=CC([SiH3])=CC1S | 38 ± 3 |
| F[C@@H]1[C@H]([SiH3])[C@H]2NC[C@H]2[C@@H]1S | 42 ± 3 |

---

C1O[C@@H]2N[C@H]12

| product | reaction energy (kJ/mol) |
|---|---|
| C=CNC=O | -215 ± 1 |
| OCC1C=N1 | -25 ± 1 |
| C1=NCCO1 | -191 ± 2 |
| [C]1NCCO1 | -80 ± 1 |

---

C=C(N)/N=N/C.NSCC1CN1

| product | reaction energy (kJ/mol) |
|---|---|
| C[N-]/N=C(/C)N.N/[S+]=C/C1CN1 | 128 ± 9 |

---

CC1[BH2-]OC(=[SH+])C1=O

| product | reaction energy (kJ/mol) |
|---|---|
| C[C@@H]1BO[C@H](S)C1=O | -120 ± 2 |
| CC1[BH2-][OH+]C(=S)C1=O | 58 ± 2 |
| CC1BOC(S)=C1O | -87 ± 2 |

---

N#CCC[NH2+][B-](F)(F)F

| product | reaction energy (kJ/mol) |
|---|---|
| C=C=N.C=[NH+][B-](F)(F)F | 216 ± 3 |
| N#CC(C[NH3+])[B-](F)(F)F | 117 ± 3 |
| F.N#CCC1[NH2+][B-]1(F)F | 260 ± 3 |
| N=C=CC[NH2+][B-](F)(F)F | 106 ± 3 |